[1,4] hydrogen shift: 6 computed examples (electronic energies, gas phase; closed-shell steps only; machine-learned potential)

(reaction energy, barrier; kcal/mol)
- CP(C)c1ccccc1 → C=P(C)=C1C=CC=CC1: +63.6 ± 0.7, 76.1 ± 0.7
- C=CC1=[C-][O+]=C(C)C1P → C=C[C@H]1[C]OC(=C)[C@H]1P: -2.9 ± 0.7, 60.3 ± 0.6
- CSCC(C)C(=[NH2+])[BH-](C)S → CSCC(C)C(=N)[BH-](C)[SH2+]: +23.7 ± 0.7, 58.2 ± 0.7
- CSc1ccccc1 → C=[S+][C-]1C=CC=CC1: +55.6 ± 0.6, 84.2 ± 2.1
- C/C=C1\OCSC=C1OC → C=[O+][C-]1CSCO/C1=C\C: +47.4 ± 0.7, 61.9 ± 0.7
- NCC(=O)C(=S)Cl → [NH2+]=C/C([O-])=C(\S)Cl: +15.2 ± 0.5, 44.4 ± 2.1